Calculated relative energies of isomers, kcal/mol (gas phase, no zero-point energy; best shapes found)

N#CNC(=O)Nc1ccco1 < N#C/N=C(/O)Nc1ccco1 < N#CN/C(O)=N\c1ccco1 < N#CNC(=O)/N=C/C=C\C=O < N#C/N=C(\[O-])[NH2+]c1ccco1 < N#C\N=C([O-])/[NH+]=C/C=C\C=O
0.0, 6.7 ± 0.8, 11.7 ± 0.8, 21.4 ± 0.8, 30.6 ± 0.8, 42.1 ± 0.8

---

NC(=O)NC=O < NC(=O)/N=C/O < N/C(O)=N\C=O < N=C(O)NC=O < N=COC(N)=O < N=C(N)OC=O
0.0, 13.3 ± 0.4, 13.7 ± 0.4, 17.3 ± 0.4, 18.0 ± 0.4, 25.6 ± 0.4

---

COC(C)N1C[SiH2]C(F)=C1N < COC(C)/N=C(N)/C(F)=[SiH]\C < CO[C@@H](C)N1C[SiH-][C@@H](F)C1=[NH2+] < COC(C)[NH+]1C[SiH2]C(F)=C1[NH-]
0.0, 16.8 ± 0.8, 23.0 ± 0.8, 31.9 ± 0.8

---

C=C=NC(=O)NN < C#CNC(=O)NN < C#C/N=C(/O)NN < C#CN/C(O)=N\N < C#C/N=C(\[O-])[NH2+]N < C=C=[NH+]/C([O-])=N/N
0.0, 8.6 ± 0.5, 19.0 ± 0.5, 28.0 ± 0.5, 36.0 ± 0.5, 40.6 ± 2.1